Lowest calculated barriers found (gas phase, no zero-point energy; reactants and products apart; closed-shell steps only; machine-learned potential)

**C=C(C)/C=C\P**
- CC(C)=CC=P: ΔE -30 ± 2 kJ/mol, Ea = 120 ± 2 kJ/mol  ([1,5] hydrogen shift)
- CC1=CCPC1: ΔE -101 ± 2 kJ/mol, Ea = 224 ± 2 kJ/mol

* * *

**OCC1=C(F)C=CC1Cl**
- OCC1=CC(Cl)C=C1F: ΔE 3 ± 3 kJ/mol, Ea = 131 ± 3 kJ/mol  ([1,5] shift of a group)
- OCC1=C(Cl)CC=C1F: ΔE -10 ± 3 kJ/mol, Ea = 136 ± 3 kJ/mol  ([1,5] hydrogen shift)
- OCC1C(F)=CC=C1Cl: ΔE 0 ± 3 kJ/mol, Ea = 148 ± 3 kJ/mol  ([1,5] hydrogen shift)
- OCC1(Cl)C=CC=C1F: ΔE 10 ± 3 kJ/mol, Ea = 160 ± 3 kJ/mol  ([1,5] shift of a group)
- O/C=C1\C(F)=CCC1Cl: ΔE -27 ± 3 kJ/mol, Ea = 294 ± 3 kJ/mol  ([1,5] hydrogen shift)

* * *

**C=CC(OC(C)=N)C(F)F**
- CC(=O)NC/C=C/C(F)F: ΔE -68 ± 3 kJ/mol, Ea = 164 ± 3 kJ/mol  ([3,3] sigmatropic shift)
- C=CC(NC(C)=O)C(F)F: ΔE -69 ± 3 kJ/mol, Ea = 220 ± 3 kJ/mol  ([1,3] shift of a group)
- C=C1N[C@H](C)[C@H](C(F)F)O1: ΔE -12 ± 3 kJ/mol, Ea = 246 ± 3 kJ/mol
- C=CC=C(F)F.CC(N)=O: ΔE 16 ± 3 kJ/mol, Ea = 248 ± 3 kJ/mol
- CC1=N[C@H](C)[C@H](C(F)F)O1: ΔE -74 ± 3 kJ/mol, Ea = 248 ± 3 kJ/mol
- C=CC(O)C(F)F.CC#N: ΔE 35 ± 3 kJ/mol, Ea = 255 ± 3 kJ/mol
- C=C=CC(F)F.CC(N)=O: ΔE 58 ± 3 kJ/mol, Ea = 255 ± 3 kJ/mol
- CC1=N[C@H](C)[C@@H](C(F)F)O1: ΔE -82 ± 3 kJ/mol, Ea = 322 ± 3 kJ/mol
- C=CC=C(F)F.CC(=N)O: ΔE 60 ± 3 kJ/mol, Ea = 323 ± 3 kJ/mol

* * *

**C=CN(O)C/C(C)=N\C**
- C/C=[N+](\[O-])C/C(C)=N\C: ΔE -29 ± 3 kJ/mol, Ea = 122 ± 3 kJ/mol  ([1,4] hydrogen shift)
- C=C1CN(O)C(C)N1C: ΔE -59 ± 3 kJ/mol, Ea = 236 ± 3 kJ/mol
- C=C/N=C/C(C)=N\C.O: ΔE -115 ± 3 kJ/mol, Ea = 244 ± 3 kJ/mol  (loss of water)
- C=CNO.C=NC(=C)C: ΔE 83 ± 3 kJ/mol, Ea = 251 ± 3 kJ/mol

* * *

**C[C@H]1NCS[C@@H](C)O1**
- C/C=[NH+]/C[S-].CC=O: ΔE 214 ± 3 kJ/mol, Ea = 182 ± 2 kJ/mol  (retro-[4+2] cycloaddition)
- C=N[C@H](C)O[C@H](C)S: ΔE 85 ± 2 kJ/mol, Ea = 215 ± 2 kJ/mol
- C=COC(C)SCN: ΔE 99 ± 2 kJ/mol, Ea = 329 ± 2 kJ/mol
- CC1NCSCCO1: ΔE 34 ± 2 kJ/mol, Ea = 440 ± 3 kJ/mol

* * *

**OC(Cl)C1=CPCC1**
- Cl.O=CC1=CPCC1: ΔE 31 ± 2 kJ/mol, Ea = 117 ± 2 kJ/mol  (loss of hydrogen chloride)
- Cl.O/C=C1/C=PCC1: ΔE 47 ± 2 kJ/mol, Ea = 171 ± 3 kJ/mol  (loss of hydrogen chloride)
- Cl[C@H]1O[C@]12CCPC2: ΔE 54 ± 2 kJ/mol, Ea = 278 ± 2 kJ/mol
- Cl[C@H]1O[C@@]12CCPC2: ΔE 53 ± 2 kJ/mol, Ea = 291 ± 2 kJ/mol
- O[C@]12CCP[C@H]1[C@H]2Cl: ΔE 62 ± 2 kJ/mol, Ea = 330 ± 9 kJ/mol
- Cl/C=C1\C=PCC1.O: ΔE 39 ± 2 kJ/mol, Ea = 345 ± 2 kJ/mol  (loss of water)

* * *

**CC[C@H](F)[C@H](O)OC**
- CCC(F)C=O.CO: ΔE 71 ± 2 kJ/mol, Ea = 190 ± 2 kJ/mol  (loss of methanol)
- C/C=C/C(O)OC.F: ΔE 62 ± 2 kJ/mol, Ea = 291 ± 2 kJ/mol  (loss of hydrogen fluoride)
- CC/C=C(\O)OC.F: ΔE 51 ± 2 kJ/mol, Ea = 292 ± 2 kJ/mol  (loss of hydrogen fluoride)
- CC/C(F)=C/OC.O: ΔE 94 ± 2 kJ/mol, Ea = 311 ± 2 kJ/mol  (loss of water)
- CC/C(F)=C\O.CO: ΔE 111 ± 2 kJ/mol, Ea = 333 ± 2 kJ/mol  (loss of methanol)

* * *

**C=CC(NC(C)=O)OC(C)=N**
- C=C/C=N/C(C)=O.CC(N)=O: ΔE 27 ± 3 kJ/mol, Ea = 175 ± 3 kJ/mol
- C=CC(O)NC(C)=O.CC#N: ΔE 26 ± 3 kJ/mol, Ea = 265 ± 3 kJ/mol
- CC(=N)O[C@H]1N=C(C)O[C@H]1C: ΔE -18 ± 3 kJ/mol, Ea = 316 ± 3 kJ/mol
- CC(=N)OC1CCOC(C)=N1: ΔE -2 ± 3 kJ/mol, Ea = 327 ± 3 kJ/mol

* * *

**C#C/C(=C\O)C(C)(C)CCl**
- C=C=C(C=O)C(C)(C)CCl: ΔE -32 ± 3 kJ/mol, Ea = 159 ± 3 kJ/mol  ([1,5] hydrogen shift)

* * *

**C=CC#CC.S=C1CCCN1**
- C=C/C(=C\C)SC1=NCCC1: ΔE -96 ± 3 kJ/mol, Ea = 133 ± 3 kJ/mol  (addition)
- CC#CC(C)SC1=CCCN1: ΔE -8 ± 3 kJ/mol, Ea = 149 ± 3 kJ/mol  (addition)
- CC1=C=CCSC12CCCN2: ΔE 3 ± 3 kJ/mol, Ea = 164 ± 3 kJ/mol  ([4+2] cycloaddition)
- C=C=C=C(C)SC1CCCN1: ΔE 29 ± 3 kJ/mol, Ea = 175 ± 3 kJ/mol  (addition)

* * *

**N#CC([O-])=C=[SH+]**
- N#CC(S)=C=O: ΔE -191 ± 2 kJ/mol, Ea = 63 ± 2 kJ/mol  ([1,2] shift of a group)
- N#CC(O)=C=S: ΔE -119 ± 2 kJ/mol, Ea = 90 ± 9 kJ/mol  ([1,4] hydrogen shift)
- N#CC(=O)C=S: ΔE -169 ± 2 kJ/mol, Ea = 149 ± 2 kJ/mol  ([1,2] hydrogen shift)

* * *

**CCC[C@]1(C)C[C@]1(C)O**
- CCCC(C)(C)C(C)=O: ΔE -90 ± 2 kJ/mol, Ea = 279 ± 2 kJ/mol
- CCCC(C)CC(C)=O: ΔE -87 ± 2 kJ/mol, Ea = 299 ± 2 kJ/mol